Isomers, calculated energies in kcal/mol (gas phase, no zero-point energy; best shapes found; from a machine-learned potential, ±0.6 kcal/mol)

| isomer | energy |
|---|---|
| C[SiH](Cl)CCO | 0.0 |
| OCCC[SiH2]Cl | 12.1 |
| OCC[SiH2]CCl | 43.4 |

---

| isomer | energy |
|---|---|
| CC1=NNCC(=O)O1 | 0.0 |
| CC1N=[NH+]C=C([O-])O1 | 17.9 |
| C=C1NNCC(=O)O1 | 18.7 |
| O=C1CNN2CC2O1 | 36.2 |
| O=CCNN1CC1=O | 57.9 |
| O[C@]12CN1N1C[C@@H]1O2 | 65.8 |
| [O-]C1=CN[NH+]2CC2O1 | 88.2 |

---

| isomer | energy |
|---|---|
| CC1(C)CC=C[SiH2]C1 | 0.0 |
| C=C1CC(C)(C)C[SiH2]1 | 5.1 |
| C#C[SiH](C)C(C)(C)C | 16.7 |
| C#C[SiH2]CC(C)(C)C | 25.9 |
| C=C1[SiH2]C1C(C)(C)C | 43.5 |
| C=C=[SiH]CC(C)(C)C | 47.8 |
| CC(C)(C)[SiH2]C1=CC1 | 49.1 |

---

| isomer | energy |
|---|---|
| N#CC[SiH2]Cc1ccco1 | 0.0 |
| N=C=C[SiH2]Cc1ccco1 | 21.0 |
| N#CC[SiH2]C=C=C/C=C\O | 33.7 |
| N#CC[Si@H]1C[C@@]12C=CCO2 | 37.4 |
| C1=C[SiH2]CC2(CC=CO2)N=1 | 41.4 |

---

| isomer | energy |
|---|---|
| C=C/N=C(\CF)CCCl | 0.0 |
| C=C=NC(CF)CCCl | 6.4 |
| N=C1CC1(CF)CCCl | 13.3 |
| C=C1NC1(CF)CCCl | 16.9 |
| C=[C-]/[NH+]=C(/CF)CCCl | 44.7 |

---

| isomer | energy |
|---|---|
| CC1C(CCl)=CP1OCO | 0.0 |
| C=C1[C@H](C)P(OCO)[C@@H]1Cl | 0.7 |
| C=C1[C@H](C)[C@@H]1P(Cl)OCO | 1.1 |

---

| isomer | energy |
|---|---|
| C[C@]12S[C@H]1CCOC2=O | 0.0 |
| C=C1C(=O)OCCC1S | 8.0 |
| C=CC(S)C(=C)C(=O)O | 14.2 |
| C=C1C(=O)SC1CCO | 20.0 |
| C=C(C=O)C(S)CC=O | 25.8 |
| CC(=C=O)C(S)CC=O | 28.6 |
| C=C1[C@H]2CCO[C@]1(O)S2 | 32.3 |

---

| isomer | energy |
|---|---|
| O=C1C=C=C=C(F)CCC1=O | 0.0 |
| O=C1C=C(C#CF)/C1=C/CO | 31.8 |
| O=C(C=C=C=CF)C1=CCO1 | 38.4 |
| O=C1C=C(C#CF)C12CCO2 | 40.4 |
| O=CC[C@]12C(=O)[C@H]1[C@H]2C#CF | 48.2 |
| O=C1C[C@]2(C#CF)[C@H]3CO[C@]132 | 58.8 |

---

| isomer | energy |
|---|---|
| CO[C@H]1C(F)=NN[C@H]1F | 0.0 |
| COC1[C@H](F)N=N[C@H]1F | 8.4 |
| COC1=C(F)[N-][NH2+]C1F | 38.6 |

---

| isomer | energy |
|---|---|
| CC(P)C(N)=O | 0.0 |
| CC(P)NC=O | 10.7 |
| CC(C=O)[PH2]=N | 29.8 |
| C[C@H](P)[C@H]1NO1 | 69.3 |